Calculated relative energies of isomers, kJ/mol (gas phase, no zero-point energy; best shapes found; from a machine-learned potential)

| isomer | energy |
|---|---|
| C[C@@H]1CC[SiH2]C[C@@]1(C)O | 0 |
| C[SiH2]CCC(C)C(C)=O | 16 ± 3 |
| CCCC[SiH2]CC(C)=O | 18 ± 3 |

---

| isomer | energy |
|---|---|
| C=C1COC(=O)C1=O | 0 |
| C=C(C=O)C(=O)C=O | 74 ± 1 |
| C=C(C=O)C(O)=C=O | 114 ± 1 |

---

| isomer | energy |
|---|---|
| C=N[C@H]1S[C@@H](C)C[C@@H]1O | 0 |
| C=N[C@@H]1C[C@@H](O)[C@H](C)S1 | 2 ± 3 |
| C=N[C@H](C)S[C@@H](C)C=O | 37 ± 3 |
| C=C(O)C(C)S/C=N/C | 48 ± 3 |
| C=NC(CC=O)SCC | 54 ± 3 |
| C=C[C@H](O)C[C@H](S)N=C | 91 ± 3 |
| C=NC(CC=O)[SH+][CH-]C | 294 ± 3 |

---

| isomer | energy |
|---|---|
| CSC1=NCOCN1C | 0 |
| C=NC(SC)N(C)C=O | 4 ± 3 |
| C/N=C\OC/N=C/SC | 48 ± 3 |
| C/N=C/N(CC=O)SC | 50 ± 3 |
| C=NC(/N=C/OC)SC | 74 ± 3 |

---

| isomer | energy |
|---|---|
| C=CCC(C)/C=N/C | 0 |
| C=N[C@H]1[C@H](C)C[C@@H]1C | 7 ± 2 |
| C=CC(N=C)C(C)C | 7 ± 2 |

---

| isomer | energy |
|---|---|
| CC(CC=O)SN | 0 |
| C=COC(C)SN | 70 ± 2 |
| C=COSC(C)N | 84 ± 2 |

---

| isomer | energy |
|---|---|
| NC1=CCC(=O)C1O | 0 |
| N=C1CCC(=O)C1O | 1 ± 2 |
| N=C1CCC(O)=CO1 | 36 ± 2 |
| N[C@@]12CCC(=O)[C@@H]1O2 | 48 ± 2 |
| N[C@@]12CC=C(O)[C@@H]1O2 | 104 ± 2 |
| [NH2+]=C1CCC([O-])=CO1 | 151 ± 2 |

---

| isomer | energy |
|---|---|
| CCC(N)=C1C(=O)CC1=O | 0 |
| CCC(=N)C1=C(O)CC1=O | 38 ± 3 |
| C/C=C(/N)C1=C(O)CC1=O | 69 ± 3 |
| C=C/C(N)=C1/C(=O)CC1O | 87 ± 3 |
| CC/C(N)=C1\C(=O)C=C1O | 89 ± 3 |
| C=C(O)C(=C=O)/C(N)=C\C | 110 ± 3 |
| C/C=C(/N)C1=C(O)C=C1O | 279 ± 3 |

---

| isomer | energy |
|---|---|
| O=Nc1cn[nH]c1 | 0 |
| C#C/C(N=N)=N/O | 215 ± 2 |
| C#C/C(N=O)=N/N | 234 ± 2 |
| C#CC(N=N)N=O | 294 ± 2 |

---

| isomer | energy |
|---|---|
| C=C1C=C(Cl)C1(C)CC | 0 |
| C=C=C/C(Cl)=C(\C)CC | 26 ± 3 |
| C=C=C/C(Cl)=C(/C)CC | 27 ± 3 |
| C#CC(C)(CC)C(=C)Cl | 44 ± 3 |